Computed reactions, easiest found (gas phase, electronic energies; products apart; closed-shell steps only; from a machine-learned potential, ±0.6 kcal/mol)

# C[C@H]1CSC(=O)[Si@]1(C)O

| product | barrier (kcal/mol) | reaction energy (kcal/mol) | kind |
|---|---|---|---|
| C[C@H]1CS[Si@]1(C)O.[C-]#[O+] | 28 | -2 | loss of carbon monoxide |
| C[C@@H](C=S)[Si@@](C)(O)C=O | 56 | 27 |  |
| CCCSC(=O)[Si](C)=O | 69 | 34 |  |
| C.CC1CSC(=O)[Si]1=O | 70 | 46 | loss of methane |

# C/C(=N\N)C(=O)C(C)C

| product | barrier (kcal/mol) | reaction energy (kcal/mol) | kind |
|---|---|---|---|
| C/C([NH+]=N)=C(\[O-])C(C)C | 69 | 19 | [1,2] hydrogen shift |
| CC(C)=C(O)/C(C)=N/N | 73 | 11 | [1,3] hydrogen shift |
| C.CC(C)C([O-])=C=[N+]=N | 83 | 47 | loss of methane |
| C/C(N=N)=C(\O)C(C)C | 85 | 15 | [1,5] hydrogen shift |
| C/C(C=O)=N\N.C=CC | 87 | 29 | loss of propene |